Easiest reactions found, calculated (gas phase, no zero-point energy; products apart, ions in contact; closed-shell steps only)

{
 "reactant": "OB(O)/C=C/C=[O+]/[B-](F)(F)F",
 "reactions_kj_mol": [
  {
   "product": "OB(O)/C=C/C(F)OB(F)F",
   "reaction_energy": 41,
   "barrier": 124,
   "error": 3,
   "type": "[1,3] shift of a group"
  },
  {
   "product": "OB(O)C1C=C[O+]1[B-](F)(F)F",
   "reaction_energy": 104,
   "barrier": 220,
   "error": 3,
   "type": "ring closure (ring of 4)"
  },
  {
   "product": "OB1OC1C/C=[O+]/[B-](F)(F)F",
   "reaction_energy": 149,
   "barrier": 321,
   "error": 3
  }
 ]
}

{
 "reactant": "O=C=NC1=NCC=CO1",
 "reactions_kj_mol": [
  {
   "product": "C#C.C=NC(=O)N=C=O",
   "reaction_energy": 184,
   "barrier": 273,
   "error": 3,
   "type": "retro-[4+2] cycloaddition"
  },
  {
   "product": "O=C/N=c1\\nccco1",
   "reaction_energy": 46,
   "barrier": 356,
   "error": 3,
   "type": "[1,5] hydrogen shift"
  },
  {
   "product": "O=C=N/C=N/C=C\\C=O",
   "reaction_energy": 33,
   "barrier": 390,
   "error": 3
  },
  {
   "product": "OC1=NC12N=CC=CO2",
   "reaction_energy": 187,
   "barrier": 434,
   "error": 3
  }
 ]
}

{
 "reactant": "CC1=NC(=O)[C@@H](C)[C@H]1C",
 "reactions_kj_mol": [
  {
   "product": "CC1=C(C)C(C)C(=O)N1",
   "reaction_energy": -24,
   "barrier": 311,
   "error": 3
  },
  {
   "product": "C/C=C(C)\\N=C1\\OC1C",
   "reaction_energy": 221,
   "barrier": 320,
   "error": 3,
   "type": "[1,5] shift of a group"
  },
  {
   "product": "CC1=NC(O)=C(C)C1C",
   "reaction_energy": 46,
   "barrier": 327,
   "error": 3,
   "type": "[1,3] hydrogen shift"
  },
  {
   "product": "C=C[C@@H](C)[C@H](C)N=C=O",
   "reaction_energy": 58,
   "barrier": 359,
   "error": 3
  },
  {
   "product": "CC1=C(C)C(C)C(O)=N1",
   "reaction_energy": 26,
   "barrier": 402,
   "error": 3,
   "type": "[1,5] hydrogen shift"
  }
 ]
}

{
 "reactant": "C[SiH2]C[C@@H](C)C(C)(C)[C@H](C)F",
 "reactions_kj_mol": [
  {
   "product": "C=CC(C)(C)C(C)C[SiH2]C.F",
   "reaction_energy": 67,
   "barrier": 254,
   "error": 3,
   "type": "loss of hydrogen fluoride"
  },
  {
   "product": "C/C=C\\[SiH2]C.CC(C)C(C)F",
   "reaction_energy": 86,
   "barrier": 423,
   "error": 3
  },
  {
   "product": "C=C(C)C(C)F.CCC[SiH2]C",
   "reaction_energy": 90,
   "barrier": 474,
   "error": 3
  }
 ]
}

{
 "reactant": "CC(NO)N(C)C",
 "reactions_kj_mol": [
  {
   "product": "C/C=N\\O.CNC",
   "reaction_energy": 32,
   "barrier": 213,
   "error": 2,
   "type": "loss of dimethylamine"
  },
  {
   "product": "CC(=N)N(C)C.O",
   "reaction_energy": -157,
   "barrier": 260,
   "error": 2,
   "type": "loss of water"
  },
  {
   "product": "C=CN(C)C.NO",
   "reaction_energy": 79,
   "barrier": 287,
   "error": 2
  },
  {
   "product": "CNC(O)N(C)C",
   "reaction_energy": -141,
   "barrier": 290,
   "error": 2
  },
  {
   "product": "CC=[N+](C)C.[NH-]O",
   "reaction_energy": 246,
   "barrier": 298,
   "error": 9,
   "type": "dissociation"
  },
  {
   "product": "C.CN(C)/C=N/O",
   "reaction_energy": 11,
   "barrier": 362,
   "error": 2,
   "type": "loss of methane"
  }
 ]
}

{
 "reactant": "CN/C=C(/C)C#N",
 "reactions_kj_mol": [
  {
   "product": "C/N=C/C(C)=C=N",
   "reaction_energy": 97,
   "barrier": 219,
   "error": 2,
   "type": "[1,5] hydrogen shift"
  }
 ]
}